Calculated reactions, lowest barriers found (electronic energies, gas phase; relative to the pair in contact; products in contact; ±0.6 kcal/mol)

{
 "reactant": "CC(=O)CC1CO1.[Cl-]",
 "reactions_kcal_mol": [
  {
   "product": "CC(=O)CC([O-])CCl",
   "barrier": 22,
   "reaction_energy": 13
  },
  {
   "product": "CC(=O)CC(Cl)C[O-]",
   "barrier": 26,
   "reaction_energy": 16
  },
  {
   "product": "C/C(O)=C/C1CO1.[Cl-]",
   "barrier": 34,
   "reaction_energy": 4,
   "type": "hydrogen shift, carried by another molecule"
  },
  {
   "product": "C[C@@]1(Cl)C[C@H]([O-])CO1",
   "barrier": 45,
   "reaction_energy": 23
  },
  {
   "product": "C[C@@]1(Cl)C[C@@H](C[O-])O1",
   "barrier": 49,
   "reaction_energy": 42
  },
  {
   "product": "C[C@@]1([O-])C[C@@H](Cl)CO1",
   "barrier": 61,
   "reaction_energy": 13
  },
  {
   "product": "C=C1CC(C[O-])O1.Cl",
   "barrier": 61,
   "reaction_energy": 57
  },
  {
   "product": "C=CC[O-].CC(=O)Cl",
   "barrier": 63,
   "reaction_energy": 48
  }
 ]
}
{
 "reactant": "C=[N+]([O-])[O-].NC(=O)C1=CC1",
 "reactions_kcal_mol": [
  {
   "product": "C[N+](=O)[O-].N=C([O-])C1=CC1",
   "barrier": 10,
   "reaction_energy": 4,
   "type": "hydrogen transfer between molecules"
  },
  {
   "product": "C[N+](=O)[O-].NC(=O)C1=[C-]C1",
   "barrier": 20,
   "reaction_energy": 17,
   "type": "hydrogen transfer between molecules"
  }
 ]
}